[3+2] cycloaddition, calculated reaction energy and barrier (gas phase, electronic energies; relative to separate molecules; closed-shell steps only; ±0.04 eV)

(reaction energy, barrier; eV)
CCOS(C)(=O)=O.CN=[N+]=[N-] | CCOS1(C)(=O)ON=NN1C | +2.34 | 2.45
C=CO[SiH2]C.[SiH3]/C=C1/CN1 | C[SiH2]OC1CC([SiH3])[C-]2C[NH+]21 | +0.20 | 1.66
CCOS(C)(=O)=O.[N-]=[N+]=N | CCOS1(C)(=O)NN=NO1 | +2.28 | 2.58
C#CCCCOS(C)(=O)=O.C#[N+][O-] | CS(=O)(=O)OCCCc1ccno1 | -3.59 | 0.53
C=CCC(C)OS(C)(=O)=O.O=[O+][O-] | C[C@@H](C[C@H]1COOO1)OS(C)(=O)=O | -2.49 | 0.21
C=[O+][O-].CC(OS(C)(=O)=O)c1ccc([N+](=O)[O-])cc1 | CC(OS1(C)(=O)OCOO1)c1ccc([N+](=O)[O-])cc1 | -0.25 | 0.49
C#N.CC(OS(C)(=O)=O)[N+](=O)[O-] | CC(OS(C)(=O)=O)N1OC=NO1 | +1.08 | 1.87
C#[N+][O-].CC(OS(C)(=O)=O)C(=O)O | CC(OS1(C)(=O)OC=NO1)C(=O)O | +0.60 | 1.60
CCOS(C)(=O)=O.CN=[N+]=[N-] | CCOS1(C)(=O)N=NN(C)O1 | +2.85 | 3.30
CS(=O)(=O)OCCC(F)(F)F.[N-]=[N+]=N | CS1(=O)(OCCC(F)(F)F)NN=NO1 | +2.25 | 3.22